Lowest calculated barriers found (electronic energies, gas phase; reactants and products apart; closed-shell steps only; machine-learned potential)

reaction, barrier, reaction energy (kJ/mol)
C=C=CC(=C)C(N)(N)O >> C=C=CC(=C)C(=N)N.O  174 ± 3  25 ± 3
C=C=CC(=C)C(N)(N)O >> C=C=CC(=C)C(N)=O.N  175 ± 3  -22 ± 3
C=C=CC(=C)C(N)(N)O >> C=C=CC=C.NC(N)=O  243 ± 3  -38 ± 3
C=C=CC(=C)C(N)(N)O >> C=C=CC(=C)C(=N)O.N  248 ± 3  23 ± 3
C=CC[C]O >> C=CC.[C-]#[O+]  27 ± 1  -222 ± 1
O[C]CC(F)F >> OC1CC1(F)F  156 ± 2  -118 ± 2
O[C]CC(F)F >> O[C@]1(F)C[C@@H]1F  230 ± 2  -124 ± 2
O[C]CC(F)F >> F.O[C]/C=C/F  246 ± 2  65 ± 2
O[C]CC(F)F >> CC(F)F.[C-]#[O+]  248 ± 2  -242 ± 2
O[C]CC(F)F >> C=C=O.FCF  254 ± 2  -124 ± 2
O[C]CC(F)F >> F.O[C]/C=C\F  261 ± 2  82 ± 2
C/C=C\SC(=N)OC >> CCC=S.COC#N  203 ± 2  112 ± 2
C/C=C\SC(=N)OC >> C/C=C\NC(=S)OC  241 ± 2  -43 ± 2
C/C=C\SC(=N)OC >> C/C=C\SC#N.CO  276 ± 2  73 ± 2
C/C=C\SC(=N)OC >> COC1=NC(C)CS1  341 ± 2  -70 ± 2
C=C(F)C(=O)/C(CC)=N\C >> C=N/C(CC)=C(\O)C(=C)F  162 ± 3  4 ± 3
C=C(F)C(=O)/C(CC)=N\C >> CCC1=NCO/C1=C(\C)F  248 ± 3  -64 ± 3
C=C(F)C(=O)/C(CC)=N\C >> C=C(F)C(=O)/C(=C/C)NC  280 ± 3  -4 ± 3
C=C(F)C(=O)/C(CC)=N\C >> C/N=C1/CCC(C)(F)C1=O  304 ± 9  -83 ± 3
ClC1C=CCC1.NN >> NN[C@H]1CC[C@H](Cl)C1  182 ± 2  -84 ± 2
ClC1C=CCC1.NN >> NN[C@H]1CCC[C@@H]1Cl  234 ± 2  -84 ± 2
C[C@H]([C@@H](F)C(Cl)=C=N)[C@H](O)S >> C[C@H]1[C@H](O)S[C@@](Cl)([C]N)[C@@H]1F  141 ± 3  31 ± 3
C[C@H]([C@@H](F)C(Cl)=C=N)[C@H](O)S >> C[C@@H](C=S)[C@@H](F)C(Cl)=C=N.O  176 ± 3  55 ± 3
C[C@H]([C@@H](F)C(Cl)=C=N)[C@H](O)S >> C[C@H]([C@@H](F)[C@@H](Cl)C#N)[C@H](O)S  188 ± 3  -100 ± 3
C[C@H]([C@@H](F)C(Cl)=C=N)[C@H](O)S >> C[C@@H]1[C@@H](F)[C@@H](Cl)C(=N)O[C@@H]1S  193 ± 3  -119 ± 3
C[C@H]([C@@H](F)C(Cl)=C=N)[C@H](O)S >> C[C@@H](C=O)[C@@H](F)C(Cl)=C=N.S  202 ± 3  47 ± 3
C[C@H]([C@@H](F)C(Cl)=C=N)[C@H](O)S >> CCC(F)C(Cl)=C=N.OC=S  317 ± 3  38 ± 3
C/C=C/N=N/[SiH](C)CN >> CC=C=NN[SiH](C)CN  254 ± 3  11 ± 3
C/C=C/N=N/[SiH](C)CN >> C/C=C/N/N=[Si](/C)CN  256 ± 3  77 ± 3
CC[SiH2]C(C)C(=O)F >> CC=C=O.CC[SiH2]F  138 ± 2  1 ± 2
CC[SiH2]C(C)C(=O)F >> C/C=C(\F)O[SiH2]CC  159 ± 2  5 ± 2
CC[SiH2]C(C)C(=O)F >> CC[SiH2]C(C)=C=O.F  235 ± 2  106 ± 2
CC[SiH2]C(C)C(=O)F >> CC[SiH-]C(C)C#[O+].F  294 ± 2  298 ± 2
CC[SiH2]C(C)C(=O)F >> CC=[SiH2].CCC(=O)F  399 ± 2  212 ± 2
COC(C)(SC)N(C)N >> C=C(SC)N(C)N.CO  285 ± 3  72 ± 3
COC(C)(SC)N(C)N >> C=NC(C)(OC)SC.N  332 ± 3  -43 ± 3
C1=CC(c2cccs2)CC1.C=P >> CPC1C=C(c2cccs2)CC1  66 ± 4  -148 ± 4
C1=CC(c2cccs2)CC1.C=P >> C=P[C@H]1CCC[C@H]1c1cccs1  129 ± 4  -103 ± 4
COCC(=O)O.OCSN(S)S >> COCC(O)(O)OCSN(S)S  164 ± 4  -14 ± 4
COCC(=O)O.OCSN(S)S >> COCC(=O)SN(S)SCO.O  171 ± 4  -7 ± 4
COCC(=O)O.OCSN(S)S >> COCC(O)(O)SN(S)SCO  174 ± 4  -8 ± 4